Computed reactions, easiest found (gas phase, electronic energies; relative to separate molecules; ±0.6 kcal/mol)

product, barrier, reaction energy (kcal/mol)

Reactions of C=C/C(C)=N\N1BCC1
C=C/C(C)=N\[N+]1=CC[BH2-]1	54.5	17.1
C=C=C(C)/N=[N+]1\[BH2-]CC1	55.5	44.5
CC1=C/CCCB/N=N\1	57.8	-3.1

Reactions of CC1OC=C1O.N=C/C(O)=C\F
C[C@H]1O[C@H]([C@@](O)(C=N)CF)C1=O	13.4	-51.1